Calculated barriers (gas phase, electronic energies; closed-shell steps only; from a machine-learned potential)

reaction, barrier (kJ/mol)
C=NC(C)(C#N)CN>>C/N=C(/C)C#N.C=N,206 ± 2
C=NC(C)(C#N)CN>>CC1(C#N)CNCN1,232 ± 2
C=NC(C)(C#N)CN>>C=N.C=NC(C)=C=N,239 ± 2
C=NC(C)(C#N)CN>>C#N.CC(=C=N)CN,242 ± 2
C=NC(C)(C#N)CN>>C=NC1(C)CNC1=N,369 ± 2
COc1cc(CF)n(C)c1>>COC1=CC(C)(CF)N=C1,239 ± 3
COc1cc(CF)n(C)c1>>COC1=CC(CF)=NC1C,254 ± 3
COc1cc(CF)n(C)c1>>C=[N+]1CC(OC)=C[C-]1CF,402 ± 9
COc1cc(CF)n(C)c1>>COC1=C[NH+](C)/C(=C\F)[CH-]1,404 ± 3
COc1cc(CF)n(C)c1>>C=O.Cn1cccc1CF,464 ± 9
C=C[C@@H](Br)C(=O)[C@H](C)S>>C[C@H](S)[C@@]1(Br)C=CCO1,216 ± 3
C=C[C@@H](Br)C(=O)[C@H](C)S>>C[C@@H]1SCC[C@@H](Br)C1=O,234 ± 9
C=C[C@@H](Br)C(=O)[C@H](C)S>>C[C@@H]1S[C@H](C)[C@@H](Br)C1=O,257 ± 3
C=C[C@@H](Br)C(=O)[C@H](C)S>>C=C[C@@H](Br)[C@]1(O)S[C@H]1C,342 ± 3
CCC(C)(N)N1C=NC1>>C=N/C=N/C(C)(N)CC,110 ± 3
CCC(C)(N)N1C=NC1>>C#N.C=NC(C)(N)CC,206 ± 9
CCC(C)(N)N1C=NC1>>C=C(CC)N1C=NC1.N,321 ± 3
C=N[C@@]1(C)CC[C@H](C)CO1>>CNC1(C)CC=C(C)CO1,291 ± 3
C=N[C@@]1(C)CC[C@H](C)CO1>>C=C1CCC(C)CO1.C=N,320 ± 3
C=N[C@@]1(C)CC[C@H](C)CO1>>C=N/C(C)=C\CC(C)CO,348 ± 3
C=N[C@@]1(C)CC[C@H](C)CO1>>C=O.CC1=NCC(C)CC1,405 ± 3
C=N[C@@]1(C)CC[C@H](C)CO1>>C=CCCC(C)(N=C)OC,537 ± 3
FC1=C[C@@H]2C=CC[C@H]1C2>>C=C[C@@H]1[C@@H]2CC=C(F)[C@H]12,192 ± 3
FC1=C[C@@H]2C=CC[C@H]1C2>>F[C@H]1[C@@H]2[C@@H]3C=C[C@H]1C[C@@H]32,259 ± 3